Isomers, calculated energies in kcal/mol (gas phase, no zero-point energy; best shapes found; machine-learned potential, ±0.6 kcal/mol)

| isomer | energy |
|---|---|
| C[N+](C)=CC(CN)OC(F)(F)F | 0 |
| CN(C)C(C=[NH2+])COC(F)(F)F | 7 |
| CN(C)CC(C=[NH2+])OC(F)(F)F | 16 |

| isomer | energy |
|---|---|
| C[C@@H]1CNCC[C@H]1N | 0 |
| CCNCC(C)C=N | 15 |
| C=NC[C@@H](C)[C@@H](C)N | 17 |
| C=C[C@@H](N)[C@H](C)CN | 17 |
| C=NCCC(N)CC | 17 |
| CCCNCCC=N | 18 |
| C[C-]1C[NH2+]CCC1N | 70 |

| isomer | energy |
|---|---|
| C=NC(=O)OCC(=O)O | 0 |
| C=NC(=O)COC(=O)O | 2 |
| O=C1CN(O)C(=O)CO1 | 30 |
| O=C1CN(C(=O)CO)O1 | 46 |
| O=CCOC(=O)/C=N/O | 48 |
| O=C1COC(O)=CN1O | 51 |
| O=CCN(O)C(=O)C=O | 52 |
| O=C1C[NH+]([O-])C(=O)CO1 | 64 |

| isomer | energy |
|---|---|
| O=C(Cl)CNCSCl | 0 |
| O=C(Cl)CNSCCl | 3 |
| O/C(Cl)=C/NSCCl | 22 |